Calculated start, saddle point and product (gas phase, no zero-point energy; ±0.4 kcal/mol)

C=CCC(O)(CC=C)OC → C=CC.C=CCC(=O)OC (loss of propene)

24
reactant, positions in Å
C -0.7 0.1 -0.5
O -1.9 -0.1 0.2
O -1.1 0.8 -1.7
C -0.0 1.2 -2.6
C 0.3 1.0 0.3
C -0.1 -1.3 -0.9
C 0.2 -2.1 0.3
C 1.4 -2.6 0.6
C 0.2 0.8 1.8
C -0.2 1.7 2.7
H -2.2 0.7 0.5
H 0.4 0.3 -3.1
H -0.5 1.8 -3.3
H 0.8 1.7 -2.1
H 1.3 0.8 0.0
H 0.1 2.0 0.1
H -0.9 -1.7 -1.5
H 0.8 -1.1 -1.5
H -0.6 -2.3 1.0
H 2.3 -2.4 -0.1
H 1.6 -3.2 1.4
H 0.4 -0.2 2.2
H -0.4 2.7 2.3
H -0.3 1.6 3.7

24
transition state, 39.5 kcal/mol above the reactant
C -0.8 0.1 -0.5
O -1.8 0.1 0.4
O -1.1 1.0 -1.5
C -0.1 1.1 -2.6
C 0.7 1.1 0.4
C -0.1 -1.2 -0.9
C 0.1 -2.0 0.3
C 1.3 -2.5 0.6
C 0.4 0.9 1.7
C -0.8 1.4 2.3
H -1.5 0.7 1.5
H -0.1 0.2 -3.2
H -0.5 1.9 -3.2
H 0.9 1.4 -2.2
H 1.6 0.7 0.0
H 0.5 2.1 -0.0
H -0.9 -1.7 -1.5
H 0.8 -1.0 -1.4
H -0.7 -2.3 0.9
H 2.2 -2.3 -0.0
H 1.5 -3.2 1.4
H 0.9 0.1 2.3
H -1.1 2.4 1.9
H -1.0 1.2 3.3

24
product, -4.8 kcal/mol relative to the reactant
C -1.4 -0.5 -0.4
O -2.1 -0.7 0.6
O -1.6 0.6 -1.1
C -0.8 0.9 -2.3
C 1.7 1.4 0.5
C -0.3 -1.4 -0.8
C -0.0 -2.5 0.2
C 1.2 -2.7 0.7
C 0.7 1.2 1.3
C -0.4 2.1 1.7
H -1.3 1.8 1.5
H -0.8 0.0 -3.0
H -1.3 1.7 -2.7
H 0.2 1.1 -1.9
H 2.5 0.7 0.3
H 1.8 2.4 0.1
H -0.6 -1.9 -1.7
H 0.6 -0.9 -1.0
H -0.9 -3.0 0.6
H 2.1 -2.2 0.3
H 1.4 -3.5 1.4
H 0.6 0.2 1.8
H -0.2 3.1 1.3
H -0.4 2.3 2.8

Bond lengths, start to saddle to product (Å; atoms in order): C1-C5 1.55, 2.02, 3.77; O2-H11 0.96, 1.29, 2.67; C10-H11 3.13, 1.32, 1.09